Calculated start, saddle point and product (gas phase, electronic energies; machine-learned potential, ±0.6 kcal/mol)

CP(C(=O)O)C1(O)CS1 → CP(C(=O)O)C(=O)CS

Start (Å)
C 1.2 1.5 0.7
P 0.8 0.5 -0.7
C -0.9 1.0 -1.2
O -1.7 0.3 -1.8
O -1.2 2.2 -0.8
C 0.5 -1.1 0.2
O 1.7 -1.6 0.6
C -0.6 -2.1 -0.2
S -0.9 -1.2 1.4
H 1.3 2.6 0.3
H 0.4 1.5 1.4
H 2.1 1.2 1.1
H -2.1 2.4 -1.2
H 1.5 -2.2 1.4
H -0.3 -3.1 -0.1
H -1.3 -1.8 -1.0

Saddle point (Å), 29.1 kcal/mol above the start
C 1.5 1.5 0.4
P 0.9 0.4 -0.9
C -0.8 0.9 -1.3
O -1.7 0.3 -1.8
O -1.0 2.2 -0.9
C 0.5 -1.1 0.2
O 1.3 -1.3 1.1
C -0.7 -2.0 0.0
S -1.2 -1.9 1.7
H 1.6 2.5 -0.1
H 0.7 1.6 1.2
H 2.4 1.2 0.8
H -1.9 2.5 -1.2
H 0.6 -1.9 1.8
H -0.3 -3.0 -0.2
H -1.4 -1.7 -0.7

Product (Å), -9.7 kcal/mol from the start
C 1.5 1.7 0.2
P 0.8 0.5 -1.0
C -1.0 0.9 -1.0
O -1.8 0.2 -1.5
O -1.3 2.1 -0.5
C 0.9 -1.1 -0.1
O 1.9 -1.3 0.6
C -0.3 -2.0 -0.1
S -1.4 -1.6 1.3
H 1.5 2.7 -0.2
H 0.9 1.6 1.2
H 2.5 1.3 0.5
H -2.3 2.2 -0.6
H -0.5 -1.9 2.2
H 0.1 -3.1 0.0
H -0.9 -2.0 -1.0

Changing bonds at start, saddle and product (Å; atoms numbered as listed): C6–S9 1.83, 2.47, 2.69; O7–H14 0.96, 1.10, 3.01; S9–H14 2.64, 1.89, 1.34